Easiest reactions found, calculated (gas phase, electronic energies; products apart; ±3 kJ/mol)

C=C=CC(C)(CN)CO
→ C=C/C=C(\C)CO.C=N: ΔE = 45 kJ/mol; barrier 215 kJ/mol
→ CC1=CC(C)(CN)CO1: ΔE = -111 kJ/mol; barrier 247 kJ/mol
→ C#CC.C=C(CN)CO: ΔE = 107 kJ/mol; barrier 262 kJ/mol
→ C=C=CC(C)CN.C=O: ΔE = 99 kJ/mol; barrier 356 kJ/mol  (loss of formaldehyde)
→ C=C=CC(C)CO.C=N: ΔE = 111 kJ/mol; barrier 436 kJ/mol
→ C#C[C@@](C)(CN)[C@H](C)O: ΔE = -4 kJ/mol; barrier 438 kJ/mol